Lowest calculated barriers found (electronic energies, gas phase; products apart; closed-shell steps only)

# CC1=NSCC1(C)O

| product | barrier (kcal/mol) | reaction energy (kcal/mol) |
|---|---|---|
| Cc1csnc1C.O | 60 ± 1 | -7 ± 1 |
| C=C1CSN=C1C.O | 67 ± 1 | 13 ± 1 |
| C[C@@]12CSN[C@]1(C)O2 | 71 ± 1 | 21 ± 1 |
| C=C1NSCC1(C)O | 75 ± 1 | 16 ± 1 |
| CS/N=C(/C)C(C)=O | 88 ± 1 | 12 ± 1 |
| CC/C(O)=C(/C)N=S | 91 ± 1 | 29 ± 2 |